Lowest calculated barriers found (electronic energies, gas phase; reactants and products apart; closed-shell steps only)

Reactions of CC/C(CN)=C(\Cl)C(C)S
→ C=C(CC)/C(Cl)=C(\C)S.N: energy change 11 ± 1 kcal/mol, activation energy 56 ± 1 kcal/mol
→ CC[C@H](CN)[C@]1(Cl)S[C@H]1C: energy change -3 ± 1 kcal/mol, activation energy 57 ± 2 kcal/mol
→ CC[C@]1(CN)S[C@H](C)[C@H]1Cl: energy change -9 ± 1 kcal/mol, activation energy 60 ± 2 kcal/mol
→ CCC(=C=C(C)S)CN.Cl: energy change 27 ± 1 kcal/mol, activation energy 63 ± 1 kcal/mol

Reactions of C[Si@H](O)[C@@H](N)S
→ C[Si@H](O)[C@@H]([NH3+])[S-]: energy change 17 ± 1 kcal/mol, activation energy 30 ± 1 kcal/mol
→ C[Si](O)(S)CN: energy change -27 ± 1 kcal/mol, activation energy 34 ± 1 kcal/mol
→ C[C@@H](N)[Si@H](O)S: energy change -16 ± 1 kcal/mol, activation energy 38 ± 1 kcal/mol
→ C[SiH](O)C=N.S: energy change 19 ± 1 kcal/mol, activation energy 41 ± 1 kcal/mol
→ C[Si@@]1(O)S[C@@H]1N.[H][H]: energy change 11 ± 1 kcal/mol, activation energy 53 ± 1 kcal/mol
→ C/[Si](O)=C/N.S: energy change 46 ± 1 kcal/mol, activation energy 60 ± 2 kcal/mol
→ C.N=C[SiH](O)S: energy change 3 ± 1 kcal/mol, activation energy 67 ± 1 kcal/mol
→ C[SiH](O)C(N)=S.[H][H]: energy change 13 ± 1 kcal/mol, activation energy 70 ± 1 kcal/mol

Reactions of FC1=COC2=C1C2.NOC/C=N/S
→ NO/C=C/N(S)[C@]12C[C@H]1C(F)=CO2: energy change -62 ± 1 kcal/mol, activation energy 11 ± 1 kcal/mol
→ NO[C@H](/C=N/S)[C@@]12CC1=C(F)CO2: energy change -34 ± 1 kcal/mol, activation energy 44 ± 2 kcal/mol
→ NO/C=C/N(S)[C@H]1OC2=C(C2)[C@@H]1F: energy change -12 ± 1 kcal/mol, activation energy 46 ± 1 kcal/mol

Reactions of CCC(S)/C=C\O
→ CC/C=C/C=O.S: energy change 10 ± 1 kcal/mol, activation energy 32 ± 1 kcal/mol
→ CC/C=C\C=O.S: energy change 13 ± 1 kcal/mol, activation energy 36 ± 1 kcal/mol
→ C/C=C/C=C\O.S: energy change 18 ± 1 kcal/mol, activation energy 64 ± 2 kcal/mol
→ CC[C@H]1S[C@@H]1CO: energy change -2 ± 1 kcal/mol, activation energy 65 ± 1 kcal/mol
→ CC[C@H]1S[C@H]1CO: energy change 0 ± 1 kcal/mol, activation energy 66 ± 1 kcal/mol
→ C=C.OC/C=C/S: energy change 32 ± 1 kcal/mol, activation energy 67 ± 1 kcal/mol
→ CC.O=C/C=C\S: energy change 12 ± 1 kcal/mol, activation energy 74 ± 1 kcal/mol

Reactions of C=CC(N)CO
→ C/C=C/N.C=O: energy change 17 ± 1 kcal/mol, activation energy 46 ± 1 kcal/mol
→ C[C@H]1OC[C@@H]1N: energy change 7 ± 1 kcal/mol, activation energy 71 ± 1 kcal/mol
→ C=CC(=C)N.O: energy change 5 ± 1 kcal/mol, activation energy 74 ± 1 kcal/mol
→ C[C@H]1N[C@@H]1CO: energy change 8 ± 1 kcal/mol, activation energy 80 ± 1 kcal/mol
→ C[C@H]1N[C@H]1CO: energy change 9 ± 1 kcal/mol, activation energy 83 ± 1 kcal/mol
→ C=CC(N)C=O.[H][H]: energy change 27 ± 1 kcal/mol, activation energy 91 ± 1 kcal/mol
→ C=CCN.C=O: energy change 23 ± 1 kcal/mol, activation energy 98 ± 1 kcal/mol
→ C=C.N=CCO: energy change 21 ± 1 kcal/mol, activation energy 108 ± 1 kcal/mol

Reactions of CC(C)(C)/C=C1/C=CC=[O+]1
→ C[C+](C)CCc1ccco1: energy change 13 ± 1 kcal/mol, activation energy 36 ± 1 kcal/mol

Reactions of NC(F)C1=C(F)C1
→ F.N=CC1=C(F)C1: energy change 14 ± 1 kcal/mol, activation energy 42 ± 1 kcal/mol
→ F.N/C=C1C=C/1F: energy change 25 ± 1 kcal/mol, activation energy 49 ± 1 kcal/mol
→ C=C=C(F)C(N)F: energy change -22 ± 1 kcal/mol, activation energy 59 ± 2 kcal/mol
→ NC(F)C#CCF: energy change -20 ± 1 kcal/mol, activation energy 66 ± 2 kcal/mol

Reactions of CP1C=NC1Cl.N=C1C=C1N=O
→ CP1[C@H]2ON=C(C=C=N)N2[C@H]1Cl: energy change -84 ± 1 kcal/mol, activation energy 2 ± 1 kcal/mol
→ CP1C(Cl)=NC1ONC1=CC1=N: energy change -38 ± 1 kcal/mol, activation energy 17 ± 1 kcal/mol